Computed reactions, easiest found (electronic energies, gas phase; products apart, ions in contact; closed-shell steps only)

Reactions of CC/C=C1\OOCCC1(C)C
- CCCC(=O)C(C)(C)CC=O: barrier 71 ± 9 kJ/mol, reaction energy -284 ± 2 kJ/mol

---

Reactions of C=C=C(CNC)NCBr
- C=C=C(CNC)[NH+]=C.[Br-]: barrier 103 ± 3 kJ/mol, reaction energy +60 ± 3 kJ/mol  (dissociation)
- C=C/C(CNC)=N/CBr: barrier 236 ± 3 kJ/mol, reaction energy -42 ± 3 kJ/mol  ([1,3] hydrogen shift)

---

Reactions of CPC(O)C(=O)N(N)S
- CPC(O)C(=O)N([NH3+])[S-]: barrier 140 ± 3 kJ/mol, reaction energy +85 ± 3 kJ/mol  ([1,3] hydrogen shift)
- C/P=C/C(=O)N(N)S.O: barrier 221 ± 3 kJ/mol, reaction energy +55 ± 3 kJ/mol  (loss of water)
- C/P=C\C(=O)N(N)S.O: barrier 222 ± 3 kJ/mol, reaction energy +54 ± 3 kJ/mol  (loss of water)
- CP.NN(S)C(=O)C=O: barrier 238 ± 3 kJ/mol, reaction energy +108 ± 3 kJ/mol

---

Reactions of C#CC(C)(O)C(=O)CO
- C#C[C@]1(C)O[C@@]1(O)CO: barrier 231 ± 2 kJ/mol, reaction energy +65 ± 2 kJ/mol
- C=C1OCC(=O)C1(C)O: barrier 251 ± 2 kJ/mol, reaction energy -102 ± 2 kJ/mol
- C=C1[C@H](O)C(=O)[C@@]1(C)O: barrier 253 ± 9 kJ/mol, reaction energy -25 ± 2 kJ/mol
- C#CC(C)(O)/C(O)=C\O: barrier 314 ± 2 kJ/mol, reaction energy +56 ± 2 kJ/mol  ([1,3] hydrogen shift)
- C=C1OC1(C)C(=O)CO: barrier 320 ± 2 kJ/mol, reaction energy +2 ± 2 kJ/mol
- CC1(O)C=COCC1=O: barrier 364 ± 2 kJ/mol, reaction energy -110 ± 2 kJ/mol
- C.C#CC(=O)C(=O)CO: barrier 392 ± 2 kJ/mol, reaction energy +67 ± 2 kJ/mol  (loss of methane)